Easiest reactions found, calculated (gas phase, no zero-point energy; products apart; closed-shell steps only; machine-learned potential)

reactant: CSN1CCCC1S
product: CS[NH+]1CCCC1[S-]
barrier: 1.41 ± 0.02 eV
reaction energy: 1.13 ± 0.02 eV

reactant: CN1C=CC1=C=N
product: C/N=C/C=C=C=N
barrier: 1.27 ± 0.02 eV
reaction energy: -0.51 ± 0.02 eV

reactant: CN1C=CC1=C=N
product: C=N/C=C\C#CN
barrier: 2.10 ± 0.02 eV
reaction energy: -0.54 ± 0.02 eV

reactant: CN1C=CC1=C=N
product: CN1C=CC12C=N2
barrier: 2.64 ± 0.02 eV
reaction energy: 0.42 ± 0.02 eV

reactant: CN1C=CC1=C=N
product: CC(=N)C1=CC=N1
barrier: 3.19 ± 0.09 eV
reaction energy: 0.01 ± 0.02 eV

reactant: C=CO[C@@]1(P)N[C@]1(C)NC
product: C=COC(N)(P)/C(C)=N/C
barrier: 1.30 ± 0.03 eV
reaction energy: -0.65 ± 0.03 eV

reactant: C=CO[C@@]1(P)N[C@]1(C)NC
product: C=CO[C-](P)[NH2+]/C(C)=N/C
barrier: 3.24 ± 0.03 eV
reaction energy: 1.74 ± 0.03 eV

reactant: C[C@@H]1C=C[C@@](F)(CCO)[C@@H]1C
product: C=CO.C[C@@H]1CC=C(F)[C@@H]1C
barrier: 2.89 ± 0.03 eV
reaction energy: 1.09 ± 0.03 eV

reactant: C[C@@H]1C=C[C@@](F)(CCO)[C@@H]1C
product: C=C[C@]1(F)C=C[C@@H](C)[C@H]1C.O
barrier: 3.13 ± 0.03 eV
reaction energy: 0.58 ± 0.03 eV

reactant: C[C@@H]1C=C[C@@](F)(CCO)[C@@H]1C
product: CC1=CC=C(F)C1C.CCO
barrier: 3.42 ± 0.03 eV
reaction energy: 1.01 ± 0.03 eV

reactant: C[C@@H]1C=C[C@@](F)(CCO)[C@@H]1C
product: C=O.C[C@@H]1C=C[C@](C)(F)[C@@H]1C
barrier: 4.20 ± 0.03 eV
reaction energy: 0.81 ± 0.03 eV

reactant: COC(=C=NCO)C(=N)Cl
product: C=O.COC(C#N)C(=N)Cl
barrier: 1.26 ± 0.03 eV
reaction energy: -0.09 ± 0.03 eV

reactant: COC(=C=NCO)C(=N)Cl
product: CO/C(C#N)=C(\Cl)NCO
barrier: 1.89 ± 0.09 eV
reaction energy: -0.85 ± 0.03 eV

reactant: C=N/C(=C(/C)PC)C(C)F
product: C/N=C(\C(C)=P\C)C(C)F
barrier: 1.08 ± 0.03 eV
reaction energy: -0.11 ± 0.03 eV

reactant: C=N/C(=C(/C)PC)C(C)F
product: CP[C@@]1(C)CN=C1[C@@H](C)F
barrier: 1.62 ± 0.03 eV
reaction energy: -0.03 ± 0.03 eV

reactant: C=N/C(=C(/C)PC)C(C)F
product: C[C@@H](F)C1=NCP(C)[C@H]1C
barrier: 2.13 ± 0.03 eV
reaction energy: -1.25 ± 0.03 eV

reactant: C=N/C(=C(/C)PC)C(C)F
product: C=C/C(N=C)=C(\C)PC.F
barrier: 2.64 ± 0.03 eV
reaction energy: 0.52 ± 0.03 eV

reactant: C=N/C(=C(/C)PC)C(C)F
product: C=CF.CN=C=C(C)PC
barrier: 2.92 ± 0.03 eV
reaction energy: 1.30 ± 0.03 eV

reactant: C=N/C(=C(/C)PC)C(C)F
product: C[C@@H]1PCCN=C1[C@@H](C)F
barrier: 3.42 ± 0.03 eV
reaction energy: -0.89 ± 0.03 eV

reactant: CO[C@@H](C)[C@@](O)(F)CBr
product: COC(C)C(=O)CBr.F
barrier: 2.03 ± 0.03 eV
reaction energy: 0.56 ± 0.03 eV

reactant: CO[C@@H](C)[C@@](O)(F)CBr
product: CCOC.O=C(F)CBr
barrier: 4.04 ± 0.03 eV
reaction energy: 0.55 ± 0.03 eV

reactant: C[C@H]1[C@H](Cl)CC=C[C@@H]1O
product: C[C@H]1C=CC=C[C@@H]1O.Cl
barrier: 2.19 ± 0.03 eV
reaction energy: 0.75 ± 0.03 eV

reactant: C[C@H]1[C@H](Cl)CC=C[C@@H]1O
product: CC1=CCC=CC1O.Cl
barrier: 2.37 ± 0.03 eV
reaction energy: 0.69 ± 0.03 eV

reactant: C[C@H]1[C@H](Cl)CC=C[C@@H]1O
product: C[C@@H]1C=CC=C[C@H]1Cl.O
barrier: 2.86 ± 0.03 eV
reaction energy: 0.49 ± 0.03 eV

reactant: C[C@H]1[C@H](Cl)CC=C[C@@H]1O
product: C[C@@H]1[C@H]2O[C@H]2CC[C@H]1Cl
barrier: 3.27 ± 0.03 eV
reaction energy: 0.44 ± 0.03 eV

reactant: C[C@H]1[C@H](Cl)CC=C[C@@H]1O
product: C[C@@H]1C=C=CC[C@H]1Cl.O
barrier: 3.69 ± 0.03 eV
reaction energy: 2.36 ± 0.03 eV

reactant: C[C@H]1[C@H](Cl)CC=C[C@@H]1O
product: CCC(Cl)C/C=C\C=O
barrier: 4.00 ± 0.03 eV
reaction energy: 0.51 ± 0.03 eV